Easiest reactions found, calculated (gas phase, no zero-point energy; relative to separate molecules; products in contact)

From C=C=C(Cl)SC.[NH2+]=C1S[BH-]2CC21
→ C=C(/C(Cl)=[S+]\C)[S+]1[BH-]2CC2[C-]1N: reaction energy +94 ± 4 kJ/mol   barrier 110 ± 4 kJ/mol
→ C=C/C(Cl)=[S+]/C.[NH-]C1=CCBS1: reaction energy +3 ± 9 kJ/mol   barrier 172 ± 4 kJ/mol
→ C#CC(Cl)(SC)C1(N)[SH+][BH-]2CC21: reaction energy +89 ± 4 kJ/mol   barrier 229 ± 4 kJ/mol

---

From C[C@H]1O[C@H](O)C=C1N
→ CC(O)/C(N)=C\C=O: reaction energy -1 ± 2 kJ/mol   barrier 191 ± 2 kJ/mol